Calculated relative energies of isomers, kcal/mol (electronic energies, gas phase; best shapes found; ±0.6 kcal/mol)

| isomer | energy |
|---|---|
| N#CPC(=N)CCO | 0.0 |
| N#CPC1(N)CCO1 | 7.3 |
| N#C[PH]1=C(N)CCO1 | 15.5 |
| N#C[P-]C1([NH3+])CCO1 | 33.8 |

| isomer | energy |
|---|---|
| C=C/C=C(/F)C(F)C#N | 0.0 |
| C=CC/C(F)=C(\F)C#N | 1.5 |
| N#C/C(F)=C(\F)C1CC1 | 7.0 |
| N#CC(F)=C=CCCF | 13.6 |
| FC1=C(F)C2CCN=C12 | 22.8 |
| N=C=C(F)[C@@]1(F)[C@H]2C[C@H]21 | 51.4 |